Computed reactions, easiest found (electronic energies, gas phase; reactants and products apart; from a machine-learned potential)

reaction, barrier, reaction energy (kcal/mol)
C/C=C/OC#CN1OS1 >> C/C=C/OC#CN=S=O  6.6 ± 2.1  -74.1 ± 0.7
CNC(=O)SCSC >> C/N=C(/O)SCSC  48.8 ± 0.6  17.5 ± 0.6
CNC(=O)SCSC >> CNC(=S)OCSC  52.9 ± 0.6  12.3 ± 0.6
CNC(=O)SCSC >> CN=C=O.CSCS  53.4 ± 0.6  21.4 ± 0.6
CNC(=O)SCSC >> CN.O=C1CSCS1  78.7 ± 0.7  17.6 ± 0.6
FCC1CS1.N >> NC(CF)CS  49.9 ± 0.4  -13.2 ± 0.4